Ring closure (ring of 4), calculated (gas phase, no zero-point energy; from a machine-learned potential)

(barrier, reaction energy; kJ/mol)
C=C/C=C/F → FC1C=CC1: 168 ± 2, 40 ± 1
C=C(/C=C/C(C)(C)C)C(C)=O → CC(=O)C1=CC(C(C)(C)C)C1: 176 ± 2, 30 ± 2
C=CC(=C)C=C → C=CC1=CCC1: 177 ± 1, 25 ± 1
C=C(/C=C/CC#N)C(=O)OC → COC(=O)C1=CC(CC#N)C1: 183 ± 3, 36 ± 3
C=C/C=C/CC=C → C=CCC1C=CC1: 192 ± 1, 50 ± 1
C=C/C=C/C(F)F → FC(F)C1C=CC1: 194 ± 2, 40 ± 2